Loss of methane, calculated (gas phase, no zero-point energy; products apart; closed-shell steps only; machine-learned potential)

barrier, reaction energy in kcal/mol
- C/C(=C/O)P(C)OC(=O)NO → C.C/C(C=O)=P\OC(=O)NO: 53 ± 1, 14 ± 1
- C=C(Cl)C(CC)=C(O)O → C.C=C(Cl)C(=C)C(=O)O: 61 ± 1, 0 ± 1
- CC/C(C)=C(\P)CC → C.C=C(C)C(=P)CC: 76 ± 1, 15 ± 1
- C/C=C\[SiH](C)CC → C.C=C/C=[SiH]/CC: 78 ± 1, 46 ± 1
- CC(O)(O)C#CN=C=O → C.O=C=NC#CC(=O)O: 83 ± 1, -2 ± 1
- COC(CCl)[SiH2]C(C)C → C.CC(C)[SiH2]O/C=C\Cl: 84 ± 2, -18 ± 1
- C=C=C1CNC(C)C1 → C.C=C=C1CC=NC1: 86 ± 2, 13 ± 1
- CC[C@](C)(N)C1=C[C@]1(C)O → C.CCC(C)(N)C1=CC1=O: 88 ± 1, 7 ± 1
- C=N[C@H](CN)[C@H](C)O → C.C=NC(C=O)CN: 91 ± 1, 16 ± 1
- C=C(CC)OC(C)NC → C.C=C(CC)O/C=N/C: 92 ± 2, 14 ± 1
- CC(O)CC(=C=O)C=S → C.O=C=C(C=S)CC=O: 96 ± 1, 15 ± 1
- CC1N=C(O)COC1(C)C → C.CC1(C)C=NC(=O)CO1: 109 ± 1, 21 ± 1